Isomers by computed energy, kJ/mol (electronic energies, gas phase; best shapes found; machine-learned potential, ±2 kJ/mol)

isomer,energy
CC1=CC(N)CSC1=O,0
C[C@@]12C(=O)CS[C@@H]1[C@@H]2N,60
CC(=C=O)[C@@H]1SC[C@H]1N,117
CC(=C=O)CSCC=N,124
CSC(C=N)C(C)=C=O,126
C/C(C=O)=C/C(N)C=S,129
CC1=C(O)N[C@@H]2CS[C@@H]12,196

isomer,energy
CCC(=O)C=N,0
OC1=CNCC1,34
N=CC1(O)CC1,73
CCC(O)=C=N,106

isomer,energy
C/C(=C/O)C(=O)F,0
C/C(=C\O)C(=O)F,18
CC(C=O)C(=O)F,19
C/C(C=O)=C(/O)F,45
C/C=C(/F)OC=O,90

isomer,energy
NCC1(F)CBCO1,0
C[C@@]1(F)OCB[C@H]1N,30
N/C=C(\F)CBCO,78
NCC1(F)C=[BH-]C[OH+]1,175